[R]CN=C=N with formic acid: computed barriers for 5 substituents R (gas phase, no zero-point energy; reactants and products apart; lowest routes found; ±0.7 kcal/mol)

R = cyano: N#CCN=C=N.O=CO → N#CCNC#N.O=CO

barrier, reaction energy (kcal/mol)
R = fluoro, 8.9, -4.9
R = cyano, 9.4, -1.9
R = trifluoromethyl, 9.8, -2.8
R = oxiranyl, 11.8, -4.2
R = 2-hydroxyethyl, 13.1, -3.2